Ring opening, calculated (gas phase, no zero-point energy; machine-learned potential)

barrier, reaction energy in kcal/mol
N/N=C1/[C@@H]2C[C@]12N=S → [NH2+]=NC1=CC/C1=N\[S-]: 5.2 ± 2.1, -14.8 ± 2.1
CCC1=CC(O)(N=O)O1 → CCC(=O)/C=C(/O)N=O: 11.0 ± 0.6, -21.7 ± 0.6
OC1C=NC1 → C=N/C=C/O: 27.6 ± 0.4, -9.3 ± 0.3
C=C1SC(Cl)=C1C → C=C=C(C)C(=S)Cl: 31.0 ± 0.5, +6.9 ± 0.5
C/C=C/OC1=NN(C)C1 → C=C(/N=N/C)O/C=C/C: 32.5 ± 0.7, -3.7 ± 0.6
N#CC1CC(O)=C1C=O → C=C(O)/C(C=O)=C/C#N: 33.6 ± 0.7, -1.1 ± 0.6
COC1(C)N=CC1=N → CO/C(C)=N/C=C=N: 35.1 ± 0.6, -5.1 ± 0.6
CCC(Br)=C=C1CN1 → C=[NH+][C-]=C=C(Br)CC: 39.7 ± 2.1, +20.9 ± 0.6
CC1(N2CC2)CO1 → C=[N+]([CH2-])C1(C)CO1: 47.9 ± 0.5, +27.0 ± 0.5
CN1CC(N)(F)N1 → CN([NH-])CC(=[NH2+])F: 54.2 ± 2.1, +50.0 ± 2.1